Calculated reactions (gas phase, electronic energies; relative to separate molecules; closed-shell steps only; from a machine-learned potential)

{
  "reactant": "[BH3-]C(C#[O+])c1cccs1",
  "reactions_kcal_mol": [
    {
      "product": "BC(C=O)c1cccs1",
      "barrier": 7.0,
      "error": 0.6,
      "type": "[1,3] hydrogen shift"
    },
    {
      "product": "BC1C(=O)/C1=C\\C=C/S",
      "barrier": 88.5,
      "error": 0.6
    }
  ]
}

* * *

{
  "reactant": "COCC1COCO1",
  "reactions_kcal_mol": [
    {
      "product": "COC/C=C/OCO",
      "barrier": 83.7,
      "error": 0.3
    },
    {
      "product": "COCC(C)OC=O",
      "barrier": 89.9,
      "error": 2.0
    },
    {
      "product": "C.C1O[C@H]2OC[C@@H]1O2",
      "barrier": 95.7,
      "error": 0.3,
      "type": "loss of methane"
    },
    {
      "product": "COC1CCOCO1",
      "barrier": 102.8,
      "error": 0.4
    }
  ]
}

* * *

{
  "reactant": "CCC/C(Cl)=C1/NCCO1",
  "reactions_kcal_mol": [
    {
      "product": "C=C.C=C(Cl)C1NCCO1",
      "barrier": 67.8,
      "error": 0.7,
      "type": "loss of ethylene"
    },
    {
      "product": "CCC=C=C1NCCO1.Cl",
      "barrier": 69.3,
      "error": 0.7,
      "type": "loss of hydrogen chloride"
    },
    {
      "product": "CCCC(Cl)=C=NCCO",
      "barrier": 81.9,
      "error": 0.7
    }
  ]
}

* * *

{
  "reactant": "CO[C@@H]1SC=C(P)[C@@H]1F",
  "reactions_kcal_mol": [
    {
      "product": "CO[C@@H]1S[C@H]2P[C@H]2[C@@H]1F",
      "barrier": 50.9,
      "error": 2.1
    },
    {
      "product": "CO[C@H]1[C@@H](F)[C@]1(P)C=S",
      "barrier": 52.3,
      "error": 0.7,
      "type": "[1,3] shift of a group"
    },
    {
      "product": "COC/C(F)=C(/P)C=S",
      "barrier": 66.3,
      "error": 0.7
    },
    {
      "product": "CO[C@@H]1SCC(=P)[C@@H]1F",
      "barrier": 71.7,
      "error": 0.6,
      "type": "[1,3] hydrogen shift"
    },
    {
      "product": "CO/C=C(\\F)C(P)C=S",
      "barrier": 75.9,
      "error": 0.6
    }
  ]
}

* * *

{
  "reactant": "ClCC1=NCC(Cl)O1",
  "reactions_kcal_mol": [
    {
      "product": "Cl.ClCc1ncco1",
      "barrier": 45.9,
      "error": 0.6,
      "type": "loss of hydrogen chloride"
    },
    {
      "product": "O=C(CCl)N1CC1Cl",
      "barrier": 62.3,
      "error": 0.6,
      "type": "[1,3] shift of a group"
    },
    {
      "product": "O=C(CCl)/N=C\\CCl",
      "barrier": 70.0,
      "error": 0.6
    },
    {
      "product": "C=C1N=CC(Cl)O1.Cl",
      "barrier": 73.1,
      "error": 0.6,
      "type": "loss of hydrogen chloride"
    },
    {
      "product": "Cl/C=C1/NCC(Cl)O1",
      "barrier": 73.5,
      "error": 0.6,
      "type": "[1,3] hydrogen shift"
    },
    {
      "product": "O=C(CCl)N/C=C\\Cl",
      "barrier": 83.3,
      "error": 0.6
    }
  ]
}

* * *

{
  "reactant": "CCS/C=C/F",
  "reactions_kcal_mol": [
    {
      "product": "C=C.FCC=S",
      "barrier": 49.9,
      "error": 0.4,
      "type": "loss of ethylene"
    },
    {
      "product": "C/C=[S+]\\[CH-]CF",
      "barrier": 56.8,
      "error": 0.4,
      "type": "[1,4] hydrogen shift"
    },
    {
      "product": "C#CSCC.F",
      "barrier": 74.0,
      "error": 0.4,
      "type": "loss of hydrogen fluoride"
    }
  ]
}

* * *

{
  "reactant": "N=NSC1COO1",
  "reactions_kcal_mol": [
    {
      "product": "N#N.OOCC=S",
      "barrier": 11.7,
      "error": 0.5,
      "type": "loss of nitrogen"
    },
    {
      "product": "N#N.SC1COO1",
      "barrier": 24.3,
      "error": 0.5,
      "type": "loss of nitrogen"
    }
  ]
}

* * *

{
  "reactant": "C1=CC1.O=[O+][O-]",
  "reactions_kcal_mol": [
    {
      "product": "C1[C@@H]2OOO[C@H]12",
      "barrier": -0.7,
      "error": 0.4,
      "type": "[3+2] cycloaddition"
    }
  ]
}

* * *

{
  "reactant": "C1=CC1.C=CC(=C)C",
  "reactions_kcal_mol": [
    {
      "product": "CC1=CC[C@@H]2C[C@@H]2C1",
      "barrier": 12.5,
      "error": 0.3,
      "type": "[4+2] cycloaddition"
    }
  ]
}

* * *

{
  "reactant": "CC1=CC1.F",
  "reactions_kcal_mol": [
    {
      "product": "CC1(F)CC1",
      "barrier": 39.0,
      "error": 0.3,
      "type": "addition"
    },
    {
      "product": "C[C@@H]1C[C@H]1F",
      "barrier": 45.3,
      "error": 0.3,
      "type": "addition"
    }
  ]
}

* * *

{
  "reactant": "C#CC1=CC1.C#[N+][O-]",
  "reactions_kcal_mol": [
    {
      "product": "C1=C(c2ccno2)C1",
      "barrier": 12.5,
      "error": 0.6,
      "type": "[3+2] cycloaddition"
    }
  ]
}

* * *

{
  "reactant": "CC(C)C1=CC1.NN",
  "reactions_kcal_mol": [
    {
      "product": "CC(C)C1([NH2+]N)[CH-]C1",
      "barrier": 33.6,
      "error": 0.6,
      "type": "addition"
    }
  ]
}